Easiest reactions found, calculated (gas phase, electronic energies; reactants and products apart; closed-shell steps only; machine-learned potential)

C=C/C(Cl)=C(/CC)C(C)=S

| product | barrier (kJ/mol) | reaction energy (kJ/mol) | kind |
|---|---|---|---|
| CCC1=C(C)SCC=C1Cl | 62 ± 3 | -75 ± 3 | ring closure (ring of 6) |
| CC[C@@]12S[C@]1(C)CC=C2Cl | 148 ± 9 | -74 ± 3 |  |

* * *

C=C(C=S)C(=O)OCC

| product | barrier (kJ/mol) | reaction energy (kJ/mol) | kind |
|---|---|---|---|
| C=C.C=C(C=S)C(=O)O | 221 ± 3 | +78 ± 3 | loss of ethylene |
| CC(=C=O)C=S.CC=O | 226 ± 3 | +89 ± 3 | loss of acetaldehyde |
| CC1C/C(=C\S)C(=O)O1 | 332 ± 4 | -81 ± 3 |  |

* * *

C=C1N=C[C@@H]2O[C@H]12

| product | barrier (kJ/mol) | reaction energy (kJ/mol) | kind |
|---|---|---|---|
| C=C=N/C=C\C=O | 194 ± 9 | -1 ± 2 |  |
| C=C1N=CCC1=O | 194 ± 9 | -128 ± 2 |  |
| C=C1CC(=O)C=N1 | 199 ± 9 | -127 ± 2 |  |

* * *

C/N=C/C(=O)O.OC(O)C1NO1

| product | barrier (kJ/mol) | reaction energy (kJ/mol) | kind |
|---|---|---|---|
| C/N=C/C(O)(O)N1OC1C(O)O | 182 ± 4 | -5 ± 4 | addition |

* * *

CC1SSC1=S.ClCC1=CON1

| product | barrier (kJ/mol) | reaction energy (kJ/mol) | kind |
|---|---|---|---|
| C[C@@H]1SS[C@H]1S[C@@H]1ON=C1CCl | 102 ± 4 | -99 ± 4 | addition |

* * *

CC(Cl)C(C)(C)Br

| product | barrier (kJ/mol) | reaction energy (kJ/mol) | kind |
|---|---|---|---|
| Br.CC(C)=C(C)Cl | 217 ± 2 | +89 ± 2 | loss of hydrogen bromide |
| C=CC(C)(C)Br.Cl | 225 ± 2 | +88 ± 2 | loss of hydrogen chloride |

* * *

N=C/C(O)=C/S.SSC1=NNC1

| product | barrier (kJ/mol) | reaction energy (kJ/mol) | kind |
|---|---|---|---|
| N[C@@H](/C(O)=C/S)[C@]1(SS)CN=N1 | 111 ± 4 | -89 ± 4 | addition |
| N=C/C(=C/S)OC1(SS)CNN1 | 118 ± 4 | -33 ± 4 | addition |
| N=C[C@@](O)(CS)[C@]1(SS)CN=N1 | 139 ± 4 | -70 ± 4 | addition |

* * *

C[C-]1[S+]2OC12C.C[Si](N)(O)C=O

| product | barrier (kJ/mol) | reaction energy (kJ/mol) | kind |
|---|---|---|---|
| C[C@@H]1SO[C@@]1(C)O[Si@](C)(N)C=O | 171 ± 4 | -80 ± 4 |  |
| C/C=C(\C)OSC(=O)[Si](C)(N)O | 214 ± 4 | -139 ± 4 |  |